Computed reactions and their energies (electronic energies, gas phase; reactants and products apart; ±3 kJ/mol)

reactant: C#CCCN=C=O.C=CN(C)C
product: CC(C=C=CCN=C=O)N(C)C
reaction energy: -87 kJ/mol

* * *

reactant: C#N.O=C=NCCCO
product: C=NC(=O)/N=C/CCO
reaction energy: 22 kJ/mol

reactant: C#N.O=C=NCCCO
product: N=CC(=O)/N=C\CCO
reaction energy: 12 kJ/mol

reactant: C#N.O=C=NCCCO
product: N=COCCCN=C=O
reaction energy: -61 kJ/mol

reactant: C#N.O=C=NCCCO
product: O=C=NCCC/N=C\O
reaction energy: -66 kJ/mol

reactant: C#N.O=C=NCCCO
product: N#CO/C=N\CCCO
reaction energy: 77 kJ/mol

reactant: C#N.O=C=NCCCO
product: N=CC(CCO)N=C=O
reaction energy: -40 kJ/mol

reactant: C#N.O=C=NCCCO
product: N=CC(CO)CN=C=O
reaction energy: -31 kJ/mol

* * *

reactant: BC.O=C=NCCC(=O)O
product: CBO/C=N/CCC(=O)O
reaction energy: -169 kJ/mol

* * *

reactant: [N-]=[N+]=N/C=C\O
product: N#N.N=CC=O
reaction energy: -228 kJ/mol

reactant: [N-]=[N+]=N/C=C\O
product: OC1C=NN=N1
reaction energy: 2 kJ/mol

reactant: [N-]=[N+]=N/C=C\O
product: O[C@H]1[C@H]2N=NN12
reaction energy: 183 kJ/mol

* * *

reactant: O=P(O)(O)O/C=C/O
product: O=P1(O)OCC(O)O1
reaction energy: -54 kJ/mol

reactant: O=P(O)(O)O/C=C/O
product: O=CC1OP1(O)(O)O
reaction energy: 128 kJ/mol

reactant: O=P(O)(O)O/C=C/O
product: C#CO.O=P(O)(O)O
reaction energy: 134 kJ/mol

* * *

reactant: CC(=O)NCN=C=O.S
product: CC(=O)NC/N=C(/O)S
reaction energy: -17 kJ/mol